Lowest calculated barriers found (electronic energies, gas phase; products apart; from a machine-learned potential, ±0.7 kcal/mol)

product, barrier, reaction energy (kcal/mol)

From C=C(C=O)OC(C)(N)OC
CC(=O)C=O.COC(C)=N	28.5	-1.9
C=C(N)OC.CC(=O)C=O	37.4	10.5
C=C(C=O)OC(C)=N.CO	51.8	11.8
C=C(C=O)OC.CC(N)=O	63.2	-5.8